Easiest reactions found, calculated (electronic energies, gas phase; relative to separate molecules; products apart, ions in contact; closed-shell steps only; machine-learned potential)

**CC1C=NSC1.O[C]C1=NS1**

| product | reaction energy (kcal/mol) | barrier (kcal/mol) |
|---|---|---|
| C[C@]1([C@@H](O)C2=NS2)C=NSC1 | -69 ± 1 | 24 ± 1 |

**Cl[C@H]1CC[C@@H]2C[C@H]2C1**

| product | reaction energy (kcal/mol) | barrier (kcal/mol) |
|---|---|---|
| ClC1CC=CCCC1 | -32 ± 1 | 42 ± 2 |

**CCC[C@]1(C)C(=O)[C@@H]1C**

| product | reaction energy (kcal/mol) | barrier (kcal/mol) |
|---|---|---|
| C=C(CCC)/C(O)=C\C | -10 ± 1 | 42 ± 1 |
| C=CC(=O)C(C)CCC | -21 ± 1 | 48 ± 2 |
| CCC/C(C)=C(\C)C=O | -22 ± 1 | 73 ± 1 |
| C[C@H]1[C@@]2(O)CCC[C@@]12C | -17 ± 1 | 75 ± 1 |

**N#CC(=C=O)C(=N)O**

| product | reaction energy (kcal/mol) | barrier (kcal/mol) |
|---|---|---|
| N#CC(=C=O)C(N)=O | -13 ± 1 | 39 ± 1 |
| N#CC=C=O.N=C=O | 6 ± 1 | 63 ± 1 |
| N#CC#CO.N#CO | 60 ± 1 | 68 ± 1 |

**CC1OCP1**

| product | reaction energy (kcal/mol) | barrier (kcal/mol) |
|---|---|---|
| C=P.CC=O | 8 ± 1 | 48 ± 2 |
| C=O.CC=P | 13 ± 1 | 55 ± 1 |
| C=CPCO | -4 ± 1 | 65 ± 1 |

**C#C/C=C(/CC)C(CF)OS**

| product | reaction energy (kcal/mol) | barrier (kcal/mol) |
|---|---|---|
| C=C=C/C(CC)=C(\CF)OS | 2 ± 1 | 50 ± 1 |
| C#CC[C@]1(CC)SO[C@H]1CF | 0 ± 1 | 65 ± 1 |
| C#C/C=C(/CC)C(=C)OS.F | 10 ± 1 | 68 ± 1 |

**C=C1CC(C)(S)C1**

| product | reaction energy (kcal/mol) | barrier (kcal/mol) |
|---|---|---|
| C=C(C)CC(C)=S | -10 ± 1 | 42 ± 1 |
| C=C1C=C(C)C1.S | 21 ± 1 | 70 ± 1 |
| C=C1CC1(C)CS | 12 ± 1 | 87 ± 1 |
| C.C=C1CC(=S)C1 | 19 ± 1 | 91 ± 2 |

**C=C1CC(=O)C(=C)C1S**

| product | reaction energy (kcal/mol) | barrier (kcal/mol) |
|---|---|---|
| C=C1C(=O)C[C@]2(C)S[C@H]12 | -9 ± 1 | 51 ± 1 |
| C=CC(=O)CC(=C)C=S | 13 ± 1 | 56 ± 2 |
| C=C=C(O)CC(=C)C=S | 39 ± 1 | 68 ± 1 |

**FC(F)=C=C1CCO1**

| product | reaction energy (kcal/mol) | barrier (kcal/mol) |
|---|---|---|
| C=C.O=C=C=C(F)F | 3 ± 1 | 56 ± 1 |
| FC1(F)C#CCCO1 | 3 ± 1 | 63 ± 1 |
| F.FC#CC1=CCO1 | 34 ± 1 | 68 ± 1 |
| FC1(F)C#COCC1 | 21 ± 1 | 79 ± 1 |
| OCC=C=C=C(F)F | 3 ± 1 | 91 ± 1 |

**C=C[Si@](C)(OC)[C@@](C)(O)F**

| product | reaction energy (kcal/mol) | barrier (kcal/mol) |
|---|---|---|
| C=C[Si](C)(OC)C(C)=O.F | 10 ± 1 | 40 ± 1 |
| C.C=C[Si](C)(OC)C(=O)F | 1 ± 1 | 87 ± 1 |

**C=C1CCC(Cl)(OC#CC)C1**

| product | reaction energy (kcal/mol) | barrier (kcal/mol) |
|---|---|---|
| C=C1C=C(Cl)CC1.CC=C=O | -15 ± 1 | 37 ± 1 |

**C1COC23O[S+]2[C-]3O1.COP(C)OC**

| product | reaction energy (kcal/mol) | barrier (kcal/mol) |
|---|---|---|
| CC12OCCOC1=[S+]O2.CO[P-]OC | 22 ± 2 | 78 ± 2 |